Easiest reactions found, calculated (electronic energies, gas phase; products apart; from a machine-learned potential, ±2 kJ/mol)

reactant: C[C@H]1C(=O)PN[C@@H]1Cl
product: CC1C=NPC1=O.Cl
barrier: 120 kJ/mol
reaction energy: 77 kJ/mol

reactant: C[C@H]1C(=O)PN[C@@H]1Cl
product: Cc1c[nH][pH]c1=O.Cl
barrier: 124 kJ/mol
reaction energy: 35 kJ/mol

reactant: C[C@H]1C(=O)PN[C@@H]1Cl
product: C[C@H]1C(O)=PN[C@@H]1Cl
barrier: 274 kJ/mol
reaction energy: 25 kJ/mol

reactant: C[C@H]1C(=O)PN[C@@H]1Cl
product: CCC(Cl)NP=C=O
barrier: 304 kJ/mol
reaction energy: 52 kJ/mol


reactant: CCOC(C)C#CN
product: CC=C=CN.CC=O
barrier: 195 kJ/mol
reaction energy: 14 kJ/mol

reactant: CCOC(C)C#CN
product: CC=C=C=N.CCO
barrier: 246 kJ/mol
reaction energy: 73 kJ/mol

reactant: CCOC(C)C#CN
product: C[C@H]1OCC[C@H]1[C]N
barrier: 250 kJ/mol
reaction energy: 5 kJ/mol

reactant: CCOC(C)C#CN
product: C=CC#CN.CCO
barrier: 286 kJ/mol
reaction energy: 68 kJ/mol

reactant: CCOC(C)C#CN
product: CCOC(C)C=C=N
barrier: 320 kJ/mol
reaction energy: -54 kJ/mol